Loss of acetone: 8 computed examples (gas phase, no zero-point energy; products apart; closed-shell steps only; from a machine-learned potential)

(barrier, reaction energy; kcal/mol)
- C=C(C)ON(O)CCl → CC(C)=O.O=NCCl: 24.6 ± 0.6, -16.8 ± 0.6
- C=C(C)ON(O)CCl → CC(C)=O.O/N=C\Cl: 26.3 ± 0.6, -33.3 ± 0.6
- CC(C)(O)C1=C=CO1 → C1=COC=1.CC(C)=O: 77.5 ± 2.0, 14.9 ± 2.0
- CSC(C)C(C)(C)O → CC(C)=O.CCSC: 86.7 ± 0.6, 11.9 ± 0.6
- C=C(C)O[C@](C)(Cl)O[C@H](C)O → C=C(Cl)OC(C)O.CC(C)=O: 55.3 ± 0.8, 9.6 ± 0.8
- CC(C)(O)C=C=CN → C=C=CN.CC(C)=O: 81.6 ± 0.6, 12.5 ± 0.6
- C=CC(=O)OC(=C)C → C=C=C=O.CC(C)=O: 69.8 ± 0.3, 39.4 ± 0.3
- CC(C)(O)C=C=CN → C#CCN.CC(C)=O: 47.2 ± 0.6, 15.3 ± 0.6